Lowest calculated barriers found (gas phase, no zero-point energy; products apart; machine-learned potential, ±3 kJ/mol)

Start: CCC(F)(C#N)NCN

| product | barrier (kJ/mol) | reaction energy (kJ/mol) | kind |
|---|---|---|---|
| CC/C(C#N)=N/CN.F | 175 | 44 | loss of hydrogen fluoride |
| C=NC(F)(C#N)CC.N | 203 | 72 | loss of ammonia |
| CCC1(F)NCNC1=N | 268 | -34 |  |
| C=N.CCC(N)(F)C#N | 283 | 79 |  |
| CCC(F)=C=N.N=CN | 284 | 173 |  |